Calculated barriers (gas phase, electronic energies; relative to separate molecules; closed-shell steps only)

Reactions of CC1(C)CPO1
- C=C(C)C.O=P: activation energy 157 ± 2 kJ/mol
- C=P.CC(C)=O: activation energy 254 ± 2 kJ/mol
- CC(C)(O)C=P: activation energy 362 ± 2 kJ/mol

Reactions of C[C@@H]1[C@@H](C#N)N1C
- C=NC(C)C=C=N: activation energy 205 ± 2 kJ/mol

Reactions of CCOC(O)/N=C(/C)N
- CCO/C=N/C(C)=N.O: activation energy 124 ± 3 kJ/mol

Reactions of C1=NCP1.O=C1CONO1
- O=C1CON(C2NCP2)O1: activation energy 178 ± 9 kJ/mol
- O[C@@]1([C@@H]2N=CP2)CONO1: activation energy 187 ± 3 kJ/mol
- OC1(P2C=NC2)CONO1: activation energy 192 ± 3 kJ/mol
- C1=NCP1OC1CONO1: activation energy 218 ± 3 kJ/mol

Reactions of C=C(S)C(C)(N[SiH3])C(=S)Cl
- C=C1S[C@@](S)(Cl)[C@@]1(C)N[SiH3]: activation energy 171 ± 3 kJ/mol
- C=C(S)C1(C)C(=S)N1[SiH3].Cl: activation energy 193 ± 3 kJ/mol
- CC(=S)C(C)(N[SiH3])C(=S)Cl: activation energy 228 ± 3 kJ/mol
- C[C@]1(C(=S)Cl)N([SiH3])[C@@]1(C)S: activation energy 301 ± 3 kJ/mol
- C/C(=N/[SiH3])C(=S)Cl.C=CS: activation energy 429 ± 3 kJ/mol

Reactions of C[C@@H]1CCC[C@](N)(CN)O1
- CC(O)CCCC(=N)CN: activation energy 247 ± 3 kJ/mol
- CC(O)CCC/C(N)=C\N: activation energy 285 ± 3 kJ/mol
- CC1CCC/C(=C/N)O1.N: activation energy 335 ± 3 kJ/mol
- C=COC(N)(CN)CCC: activation energy 485 ± 3 kJ/mol